Lowest calculated barriers found (gas phase, no zero-point energy; relative to the pair in contact; products in contact; ±0.5 kcal/mol)

C=C[O-].CC(=O)O/C=C/C=O
→ C=COC(C)=O.O=C/C=C/[O-]: activation energy 1 kcal/mol; energy change -17 kcal/mol  (substitution at carbon)


NCc1ccc([N+](=O)[O-])cc1.[Cl-]
→ NCc1ccc(Cl)cc1.O=N[O-]: activation energy 48 kcal/mol; energy change +16 kcal/mol  (substitution at carbon)


CS/C=C/C=O.[Cl-]
→ CCl.O=C/C=C/[S-]: activation energy 23 kcal/mol; energy change +9 kcal/mol  (substitution at carbon)


CC/C=C/C=O.C[S-]
→ C/C=C/C=C/[O-].CS: activation energy 12 kcal/mol; energy change +5 kcal/mol  (hydrogen transfer between molecules)